Calculated relative energies of isomers, kcal/mol (electronic energies, gas phase; best shapes found; machine-learned potential, ±0.6 kcal/mol)

isomer,energy
C=CC(=N)C(Br)/N=C\N,0
C=C=C(N)C(Br)/N=C\N,16
C=C[C@@]1(N)[C@@H](Br)N1C=N,26
NC#CCC(N)/N=C/Br,31
C#C[C@@]1(N)[C@H](Br)N1CN,46

isomer,energy
C[C@@H]1C[C@H](c2ccccc2)C[C@H]1Br,0
C=C(C)C(Br)CCc1ccccc1,13
CC1=C(Br)CCC2(C=CC=CC2)C1,27

isomer,energy
CC/C=C/C(Br)CC(C)=O,0
CC(=O)CC(Br)C1CCC1,4
C=C(O)CC(Br)C1CCC1,15

isomer,energy
CC(O)/C(Br)=N/S,0
CC(S)/C(Br)=N/O,22
C/C=C(/Br)N(O)S,47

isomer,energy
ClC#Cc1ccc[nH]1,0
ClC#CC1=NCC=C1,17
ClC#CC1=CCC=N1,18

isomer,energy
C#CC(P)C(=O)OC,0
C=C1[C@H]2[C@H](OC)OP12,5
C#CC(C=O)POC,7
C#C/C(=C\OC)PO,9
C#C[C@@H]1PO[C@H]1OC,14
COC1C=C=CPO1,16